Isomers, calculated energies in kcal/mol (electronic energies, gas phase; best shapes found; ±0.6 kcal/mol)

CC/C(C)=C\C=C\N < C=C(/C=C/CN)CC < CCC1=CC(CN)C1 < CC1(/C=C/CN)CC1 < C=C(/C=[C-]/C[NH3+])CC
0.0, 6.5, 16.1, 16.2, 75.6

---

O=C1COCCC(Cl)O1 < O=C(CO)OC/C=C/Cl ≈ C=CC(Cl)OC(=O)CO < OCC1(O)CC=C(Cl)O1
0.0, 3.6, 3.6, 4.3

---

C=C/C=C/C#N < N#CC1C=CC1 < C=CC=C=C=N < C=C=CC=C=N < C=CC1=CC1=N < [C-]#[N+]CC1C=C1 < N=C=CC1C=C1
0.0, 12.9, 39.2, 39.8, 48.2, 59.1, 62.7

---

CSCC1(O)CC=CO1 < C=CCOC(=O)CSC < CS/C=C1\OCC(C)O1 < C=CCO/C(O)=C\SC
0.0, 0.6, 11.0, 27.0